Calculated relative energies of isomers, kcal/mol (gas phase, no zero-point energy; best shapes found)

isomer,energy
C=C/C(CO)=C(\C)C#N,0.0
C/C(C#N)=C1/COC1C,9.4 ± 0.6
CC(=C=N)C1=COC1C,35.4 ± 0.6
CC(=C=N)[C@]12CO[C@H]1C2,50.8 ± 0.6

isomer,energy
CC/N=C(/C)C(C)=O,0.0
C/C=N/C(C)=C(\C)O,3.1 ± 0.6
CC1=N[C@H](C)[C@@]1(C)O,8.7 ± 0.6
C=C1N[C@H](C)[C@@]1(C)O,13.1 ± 0.6
C[C@H]1N[C@]2(C)O[C@]12C,23.2 ± 0.6

isomer,energy
NC1=C(F)CSC1=S,0.0
Nc1c(F)csc1S,1.0 ± 0.6
NC1=C([S-])[S+]=CC1F,43.0 ± 2.1
Nc1c(F)c[sH+]c1[S-],46.9 ± 0.6
N[C@]12[C]SC[C@@]1(F)S2,57.2 ± 0.6
N=C1[C@@]2(F)CS[C@@]12S,59.9 ± 0.6

isomer,energy
CC1COCSS1,0.0
CSC1COCS1,9.3 ± 0.5
C=C(SC)SCO,15.5 ± 0.5
CS/C=C/OCS,25.2 ± 0.5
CS/C=C\OCS,25.5 ± 0.5

isomer,energy
BrC1CSCN1,0.0
C=NC(Br)CS,14.4 ± 0.4
NCS/C=C/Br,18.9 ± 0.4

isomer,energy
COC(C)([O-])CCc1ccccc1,0.0
COC(C)(O)C[CH-]c1ccccc1,14.4 ± 0.5
COC(C)(O)[CH-]Cc1ccccc1,33.8 ± 0.5
[CH2-]C(O)(CCc1ccccc1)OC,34.0 ± 0.5
[CH2-]C(C)(OC)OCc1ccccc1,48.1 ± 0.6
[CH2-]CC(C)(OC)Oc1ccccc1,55.1 ± 0.5